Calculated relative energies of isomers, eV (electronic energies, gas phase; best shapes found; ±0.03 eV)

CC1=CCC(Br)C(=O)O1  0.00
C/C=C1\CC(Br)C(=O)O1  0.05
CC#CCC(Br)C(=O)O  0.85
CC#C/C=C\C(O)(O)Br  1.71
CC#CCC(Br)=C(O)O  1.86
C=C=C(C)O/C(O)=C/Br  2.54